Lowest calculated barriers found (gas phase, no zero-point energy; relative to separate molecules; products apart, ions in contact; closed-shell steps only; from a machine-learned potential)

C=C1C=NC1S.N/N=C/C(N)=O
→ C=C1[C@H](OC(=N)/C=N/N)N[C@H]1S: activation energy 37 ± 1 kcal/mol, ΔE 0 ± 1 kcal/mol
→ C[C@]1(OC(=N)/C=N/N)C=N[C@@H]1S: activation energy 43 ± 1 kcal/mol, ΔE -4 ± 1 kcal/mol
→ NC(=O)/C=N/NCC1=CNC1S: activation energy 67 ± 1 kcal/mol, ΔE -14 ± 1 kcal/mol


C[C@]1(S)O[C@H]1Cl.O=NSCBr
→ C[C@]1(SN=O)O[C@H]1Cl.SCBr: activation energy 22 ± 1 kcal/mol, ΔE 2 ± 1 kcal/mol
→ C[C@]1([S-])O[C@H]1Cl.O/N=[S+]/CBr: activation energy 44 ± 2 kcal/mol, ΔE 35 ± 2 kcal/mol


C=C(C)[C@H](Cl)[C@@](C)(S)OC
→ C=C(C)C(Cl)C(C)=S.CO: activation energy 42 ± 1 kcal/mol, ΔE 16 ± 1 kcal/mol
→ CC(C)=CCl.COC(C)=S: activation energy 46 ± 1 kcal/mol, ΔE 4 ± 1 kcal/mol
→ C=C(C)/C(Cl)=C(\C)S.CO: activation energy 71 ± 1 kcal/mol, ΔE 15 ± 1 kcal/mol
→ C=C(C)CCl.COC(C)=S: activation energy 79 ± 1 kcal/mol, ΔE 6 ± 1 kcal/mol
→ C.C=C(C)C(Cl)C(=S)OC: activation energy 87 ± 2 kcal/mol, ΔE 7 ± 1 kcal/mol


C[C@H](CO)[C@@H]1O[C@@H]1S
→ C[C@H](CO)[C@H](O)C=S: activation energy 36 ± 1 kcal/mol, ΔE -12 ± 1 kcal/mol
→ CC(CO)COC=S: activation energy 61 ± 1 kcal/mol, ΔE -17 ± 1 kcal/mol
→ CC(CO)CC(=O)S: activation energy 65 ± 2 kcal/mol, ΔE -32 ± 1 kcal/mol


CC(C)=C=C(CN)OCS
→ C=S.CC(C)=CC(=O)CN: activation energy 23 ± 1 kcal/mol, ΔE -6 ± 1 kcal/mol
→ C=S.CC(C)=C=C(O)CN: activation energy 47 ± 1 kcal/mol, ΔE 19 ± 1 kcal/mol
→ CC(C)C#CCN.O=CS: activation energy 48 ± 1 kcal/mol, ΔE 5 ± 1 kcal/mol
→ CC(C)C1=C(CN)OCS1: activation energy 56 ± 1 kcal/mol, ΔE -27 ± 1 kcal/mol
→ CC(C)=C(CS)C(=O)CN: activation energy 63 ± 1 kcal/mol, ΔE -31 ± 1 kcal/mol
→ C=C(C)C#CCN.OCS: activation energy 73 ± 1 kcal/mol, ΔE 19 ± 1 kcal/mol


C=C=C(S)S/N=C/CO
→ C=C=C1SNC(CO)S1: activation energy 31 ± 1 kcal/mol, ΔE -16 ± 1 kcal/mol
→ C=CC(=S)S/N=C/CO: activation energy 44 ± 1 kcal/mol, ΔE -22 ± 1 kcal/mol
→ C=C1C(=S)SN1CCO: activation energy 54 ± 1 kcal/mol, ΔE -12 ± 1 kcal/mol


CC(=C/O)/C(=C/F)C(C)(Cl)Cl
→ C=C(Cl)C(=C\F)/C(C)=C\O.Cl: activation energy 51 ± 1 kcal/mol, ΔE 17 ± 1 kcal/mol
→ CC(Cl)(Cl)[C@H]1[C@@H](F)[C@]1(C)C=O: activation energy 53 ± 1 kcal/mol, ΔE -2 ± 1 kcal/mol
→ C/C(C=O)=C(\CF)C(C)(Cl)Cl: activation energy 59 ± 1 kcal/mol, ΔE -4 ± 1 kcal/mol
→ CC(C=O)/C(=C/F)C(C)(Cl)Cl: activation energy 66 ± 1 kcal/mol, ΔE -8 ± 1 kcal/mol
→ CC(=C=CF)C=O.CC(Cl)Cl: activation energy 76 ± 1 kcal/mol, ΔE 25 ± 1 kcal/mol


C=C=NC1C=C1
→ N#CCC1C=C1: activation energy 24 ± 1 kcal/mol, ΔE -28 ± 1 kcal/mol
→ C=C1C=CC=N1: activation energy 42 ± 1 kcal/mol, ΔE -65 ± 1 kcal/mol
→ C#CN1[C@H]2C[C@H]21: activation energy 69 ± 1 kcal/mol, ΔE 24 ± 1 kcal/mol
→ C#C/N=C/C=C: activation energy 72 ± 1 kcal/mol, ΔE -24 ± 1 kcal/mol


CC(C)[C@]1(F)OCCS[C@H]1C
→ CC(C)=C1OCCSC1C.F: activation energy 58 ± 1 kcal/mol, ΔE 18 ± 1 kcal/mol
→ CC(C)=C(F)C(C)SCCO: activation energy 77 ± 1 kcal/mol, ΔE 18 ± 1 kcal/mol
→ C=CC(F)(OCCS)C(C)C: activation energy 83 ± 2 kcal/mol, ΔE 20 ± 1 kcal/mol
→ CC(C)[C@@H](F)[C@H](C)SCC=O: activation energy 97 ± 2 kcal/mol, ΔE 11 ± 1 kcal/mol
→ CCSCCOC(F)=C(C)C: activation energy 111 ± 1 kcal/mol, ΔE 23 ± 1 kcal/mol


OCC(=S)C1CC1
→ C=C/C=C(\S)CO: activation energy 46 ± 2 kcal/mol, ΔE -5 ± 1 kcal/mol
→ SC1(C2CC2)CO1: activation energy 49 ± 1 kcal/mol, ΔE 15 ± 1 kcal/mol
→ O/C=C(/S)C1CC1: activation energy 58 ± 1 kcal/mol, ΔE 1 ± 1 kcal/mol
→ OCC(S)=C1CC1: activation energy 67 ± 1 kcal/mol, ΔE 14 ± 1 kcal/mol
→ C=C(C)C(=S)CO: activation energy 76 ± 2 kcal/mol, ΔE -10 ± 1 kcal/mol
→ CCC1OCC1=S: activation energy 78 ± 1 kcal/mol, ΔE 4 ± 1 kcal/mol
→ C1CC1.S=C1CO1: activation energy 90 ± 1 kcal/mol, ΔE 38 ± 1 kcal/mol


COC(C)(F)C(F)=C=C(C)N
→ C/C(N)=C/C(F)=C(\C)F.C=O: activation energy 46 ± 1 kcal/mol, ΔE -1 ± 1 kcal/mol
→ COC(C)(F)/C(F)=C\C(C)=N: activation energy 53 ± 1 kcal/mol, ΔE -16 ± 1 kcal/mol
→ C=C(N)C#CC(C)(F)OC.F: activation energy 54 ± 1 kcal/mol, ΔE 10 ± 1 kcal/mol
→ C=C([NH3+])/[C-]=C(/F)C(C)(F)OC: activation energy 77 ± 1 kcal/mol, ΔE 49 ± 1 kcal/mol
→ C=C(F)OC.CC(N)C#CF: activation energy 81 ± 1 kcal/mol, ΔE 48 ± 1 kcal/mol


CC(=S)C(C)(NS)OCCF
→ C/C(S)=C(/C)OCCF.N=S: activation energy 41 ± 1 kcal/mol, ΔE 38 ± 2 kcal/mol
→ C[C@]1(OCCF)NS[C@@]1(C)S: activation energy 44 ± 1 kcal/mol, ΔE 1 ± 1 kcal/mol
→ C[C@H]1SSN[C@@]1(C)OCCF: activation energy 53 ± 2 kcal/mol, ΔE -19 ± 1 kcal/mol
→ C=C(S)C(C)(NS)OCCF: activation energy 66 ± 1 kcal/mol, ΔE 5 ± 1 kcal/mol
→ CC(=S)/C(C)=N\S.OCCF: activation energy 68 ± 1 kcal/mol, ΔE 10 ± 1 kcal/mol
→ C.CC(=S)/C(=N\S)OCCF: activation energy 106 ± 1 kcal/mol, ΔE 6 ± 1 kcal/mol